Calculated reactions, lowest barriers found (gas phase, electronic energies; products apart, ions in contact; from a machine-learned potential, ±0.6 kcal/mol)

# C[C@@H](CN)[C@@](N)(Cl)CO

| product | barrier (kcal/mol) | reaction energy (kcal/mol) | kind |
|---|---|---|---|
| CC(CN)C(=[NH2+])CO.[Cl-] | 15.3 | 2.8 | dissociation |
| CC(CN)C(=N)CO.Cl | 25.0 | 15.1 | loss of hydrogen chloride |
| C/C(CN)=C(/[NH3+])CO.[Cl-] | 65.0 | 9.0 | loss of chloride |
| C=N.CCC(N)(Cl)CO | 104.5 | 19.9 |  |

* * *

# BC1CC(F)=CCN1

| product | barrier (kcal/mol) | reaction energy (kcal/mol) | kind |
|---|---|---|---|
| [BH3-]C1=[NH+]CC=C(F)C1 | 3.1 | -3.5 | [1,2] hydrogen shift |
| FC1=CC[NH2+][C@@H]2[BH2-][C@H]12 | 60.8 | 15.6 |  |
| BC(F)(C=C)CC=N | 67.2 | 10.1 |  |

* * *

# CC[C@@H]1OCO[C@@H]1O

| product | barrier (kcal/mol) | reaction energy (kcal/mol) | kind |
|---|---|---|---|
| CCC(C=O)OCO | 44.1 | 6.1 |  |
| C/C=C/C(O)OCO | 70.8 | 10.6 |  |
| C=O.CCC(=O)CO | 78.4 | 16.4 | loss of formaldehyde |
| CCC(CO)OC=O | 85.4 | -10.1 |  |
| CCCOCOC=O | 86.2 | -2.1 |  |